Isomers, calculated energies in kcal/mol (electronic energies, gas phase; best shapes found; ±0.6 kcal/mol)

| isomer | energy |
|---|---|
| C=N[C@@]1(CC)S[C@@H]1C | 0.0 |
| CC/C(=N/C)C(C)=S | 1.8 |
| C/C=C(/NC)C(C)=S | 3.4 |
| C=C(S)/C(CC)=N\C | 5.2 |
| C=N/C(CC)=C(/C)S | 5.5 |